Computed reactions, easiest found (electronic energies, gas phase; reactants and products apart; closed-shell steps only; from a machine-learned potential)

# CCNC1=C(C)OCC1N

| product | barrier (kJ/mol) | reaction energy (kJ/mol) |
|---|---|---|
| CCN[C@]1(C(C)=O)C[C@H]1N | 213 ± 9 | 14 ± 3 |
| C=C.C[C@H]1OC[C@H](N)C1=N | 236 ± 3 | 78 ± 3 |
| CCN/C(C(C)=O)=C(/C)N | 280 ± 3 | -58 ± 3 |
| CCN1[C@H]2[C@@H](N)CO[C@]21C | 297 ± 3 | 43 ± 3 |
| C=C.CC1=C(N)C(N)CO1 | 303 ± 3 | 84 ± 3 |
| CCNC1=C(C)[OH+]C[C-]1N | 353 ± 3 | 318 ± 3 |
| CCN=C=C(C)OC[CH-][NH3+] | 367 ± 3 | 347 ± 3 |

* * *

# C=C=CSC#CC(C)C

| product | barrier (kJ/mol) | reaction energy (kJ/mol) |
|---|---|---|
| C#CCC(=C=S)C(C)C | 97 ± 3 | -53 ± 3 |

* * *

# C/C(O)=N/C(F)=C/S

| product | barrier (kJ/mol) | reaction energy (kJ/mol) |
|---|---|---|
| CC(=O)/N=C(/F)CS | 98 ± 2 | -39 ± 2 |
| CC(=O)N=C=CS.F | 115 ± 3 | 97 ± 2 |
| C=C(O)N/C(F)=C/S | 307 ± 2 | 71 ± 2 |

* * *

# N=C(N)S.N=C/C=C/ON

| product | barrier (kJ/mol) | reaction energy (kJ/mol) |
|---|---|---|
| N=C(S)NC(/C=C\N)ON | 74 ± 3 | -73 ± 3 |

* * *

# C[C@H]1CN(N)[C@@]1(C=O)CN=S

| product | barrier (kJ/mol) | reaction energy (kJ/mol) |
|---|---|---|
| CC(CN=[NH2+])/C(=C\[O-])CN=S | 150 ± 9 | 68 ± 9 |
| C[C@H]1CN(N)[C@@]1(C=O)/C=N\S | 245 ± 9 | -74 ± 9 |
| C=CCN(N)/C(=C/O)CN=S | 248 ± 9 | 39 ± 9 |
| C[C@H]1C=N[C@@]1(C=O)CN=S.N | 319 ± 9 | -25 ± 9 |

* * *

# F[C@H]1CCN2[C@@H](F)N12

| product | barrier (kJ/mol) | reaction energy (kJ/mol) |
|---|---|---|
| F.FC1N2C=CCN12 | 262 ± 2 | 40 ± 2 |
| F[C]N1NCCC1F | 279 ± 2 | 45 ± 2 |